Computed reactions, easiest found (electronic energies, gas phase; products apart; closed-shell steps only; ±0.6 kcal/mol)

reaction, barrier, reaction energy (kcal/mol)
CCN(/C=C\NN)OC>>CC/N=C\C=N\N.CO,25,-26
CCN(/C=C\NN)OC>>C=C.CO/N=C/CNN,53,15
C=C=C=CC(=O)CN(C)C>>C=C=C=C/C(O)=C\N(C)C,65,6
C=C=C=CC(=O)CN(C)C>>CN(C)C[C@@]12CC#C[C@@H]1O2,99,64
NC/C(Cl)=C(\N)O>>C=C(Cl)C(=N)O.N,30,6
NC/C(Cl)=C(\N)O>>NC/C(Cl)=C(\[NH3+])[O-],42,21
NC/C(Cl)=C(\N)O>>N=C(O)C(Cl)CN,63,-8
NC/C(Cl)=C(\N)O>>N=C=C(Cl)CN.O,68,30